Isomers by computed energy, kcal/mol (electronic energies, gas phase; best shapes found; from a machine-learned potential, ±0.6 kcal/mol)

isomer,energy
COC(Br)/C(C)=C(\O)C#N,0.0
CO/C(Br)=C(\C)C(O)=C=N,35.7
COC(Br)/C(C)=C(\[O-])C#[NH+],50.1

isomer,energy
CCC(N)=C=C=CON,0.0
NOCC#CC1(N)CC1,5.1
NOC/C=C1/NC12CC2,21.2

isomer,energy
C=C[C@@H](C)[C@H](O)NC(C)C,0.0
C[C@H]1[C@H](NO)[C@H](C)C[C@@H]1C,16.7
C=C[C@@H](C)[C@H](NO)C(C)C,35.7

isomer,energy
CCOPC1CC1,0.0
CC/C=P/CCO,0.4
CC/C=P\CCO,2.1
OCCPC1CC1,7.7
CCC=[PH]1CCO1,11.8